Calculated reactions, lowest barriers found (gas phase, electronic energies; products apart; closed-shell steps only; ±3 kJ/mol)

reactant: CC(=O)CCNC(=O)CN
product: C/C(O)=C/CNC(=O)CN
reaction energy: 43 kJ/mol
barrier: 304 kJ/mol

reactant: CC(=O)CCNC(=O)CN
product: C=C=O.CCNC(=O)CN
reaction energy: 118 kJ/mol
barrier: 375 kJ/mol

reactant: CC(=O)CCNC(=O)CN
product: C.NCC(=O)NCC=C=O
reaction energy: 116 kJ/mol
barrier: 376 kJ/mol

reactant: CC(=O)CCNC(=O)CN
product: C.NCC(=O)N1CCC1=O
reaction energy: 67 kJ/mol
barrier: 397 kJ/mol

reactant: CC(=O)CCNC(=O)CN
product: CC(=O)CCN=C=O.CN
reaction energy: 90 kJ/mol
barrier: 442 kJ/mol

reactant: NC(CCl)C(=O)NCc1ccncc1
product: O[C@]1(NCc2ccncc2)N[C@@H]1CCl
reaction energy: 164 kJ/mol
barrier: 260 kJ/mol

reactant: NC(CCl)C(=O)NCc1ccncc1
product: N[C@H](CCl)C1=NC[C@H]2C=CN=C[C@@H]2O1
reaction energy: 167 kJ/mol
barrier: 405 kJ/mol

reactant: NC(CCl)C(=O)NCc1ccncc1
product: O=C1NC[C@H]2C=CN=C[C@@H]2N[C@H]1CCl
reaction energy: 132 kJ/mol
barrier: 412 kJ/mol

reactant: CC(=O)C(N)C(=O)NCCl
product: C=NC(=O)C(N)C(C)=O.Cl
reaction energy: 134 kJ/mol
barrier: 175 kJ/mol

reactant: CC(=O)C(N)C(=O)NCCl
product: C/C(O)=C\N.O=C=NCCl
reaction energy: 155 kJ/mol
barrier: 192 kJ/mol

reactant: CC(=O)C(N)C(=O)NCCl
product: C/C(O)=C(/N)C(=O)NCCl
reaction energy: 31 kJ/mol
barrier: 283 kJ/mol

reactant: CC(=O)C(N)C(=O)NCCl
product: C=C(O)C(N)C(=O)NCCl
reaction energy: 47 kJ/mol
barrier: 304 kJ/mol

reactant: CC(=O)C(N)C(=O)NCCl
product: C/C([O-])=C(/N)C(=O)[NH2+]CCl
reaction energy: 134 kJ/mol
barrier: 323 kJ/mol

reactant: CC(=O)C(N)C(=O)NCCl
product: C=C=O.NCC(=O)NCCl
reaction energy: 129 kJ/mol
barrier: 368 kJ/mol